Isomers, calculated energies in kcal/mol (gas phase, no zero-point energy; best shapes found; machine-learned potential)

isomer,energy
C=C(C#CC)CS,0.0
CC1=C=CCSC1,4.7 ± 0.5
C=C=C=C(C)CS,9.4 ± 0.5
CC1=C=C(C)SC1,17.2 ± 0.5

isomer,energy
C=C1NC=C1N=C=CF,0.0
CC(=C=NC#CF)C=N,7.8 ± 0.6
CC1=C2N=C=C(F)C2N1,42.0 ± 2.2
CC12NC1=C2N=C=CF,43.8 ± 0.7
C[C@@]12N[C@@H]1/C2=N\C#CF,44.0 ± 0.6

isomer,energy
NC(=O)C(CO)ONCl,0.0
N=C(O)C(CO)ONCl,13.8 ± 0.6
N/C(O)=C(\CO)ONCl,23.0 ± 0.6
N[C@@]1(O)OC[C@H]1ONCl,24.6 ± 0.6

isomer,energy
C=C(C=O)/C(C)=C\C(=O)O,0.0
C=C(C=O)/C(C)=C/C(=O)O,2.0 ± 0.4
C[C@@]1(C=O)[C@H]2C(=O)O[C@]21C,22.1 ± 0.4
C=C(C=O)C(C)(O)C=C=O,23.9 ± 0.4
C=C(C=O)C1(C)C=C(O)O1,37.5 ± 0.4

isomer,energy
N=C=C[C@@H]1CNCC[C@H]1S,0.0
NC#C[C@@H]1CNCC[C@H]1S,11.0 ± 0.7
C=NCCC(S)CC#CN,28.9 ± 0.7
NC=C=CCNCCC=S,30.2 ± 0.7
NC#CCCNCCC=S,31.9 ± 0.7

isomer,energy
CO[Si@@H]1S[C@@H]2C[C@H]2N1C,0.0
CO[SiH2]N(C)C1CC1=S,7.2 ± 0.7
CO[SiH2]N(C)[C@@]12C[C@@H]1S2,10.7 ± 0.7
CO[SiH2][NH+](C)C1C=C1[S-],34.0 ± 0.7

isomer,energy
C[C@@H]1B(S)NC(=S)[C@@H]1C,0.0
CC1=C(S)NB(S)C1C,13.1 ± 0.6
CCC(C)C(=S)NB=S,18.2 ± 0.6
C[C@@H]1B(S)N=C(S)[C@@H]1C,20.3 ± 0.6
C=CB(S)N/C(S)=C/C,31.8 ± 0.6
CCC(C)C(=S)/N=B/S,37.1 ± 0.6
CC1=C([S-])[NH2+]B(S)C1C,46.6 ± 0.6

isomer,energy
CC[C@@]1(Cl)OCN[C@@H]1C,0.0
CC[C@@]1(Cl)OCN[C@H]1C,0.8 ± 0.7
CC/C(=C\CCl)OCN,15.8 ± 0.7
C=CC(Cl)(CC)OCN,17.2 ± 0.7

isomer,energy
C=CC(=O)/C=N/O,0.0
O/N=C/C1=CCO1,27.2 ± 0.5
ON/C=C1\C=CO1,44.3 ± 0.5

isomer,energy
N=CCCC(=S)Cl,0.0
CC(C=N)C(=S)Cl,1.2 ± 0.5
N=C[C@@H]1C[C@@]1(S)Cl,15.4 ± 0.5